Lowest calculated barriers found (electronic energies, gas phase; products apart)

Start: C/C(O)=N\C/C=C/CN
* CC(=O)NC/C=C/CN, barrier 33.6 ± 0.6 kcal/mol   reaction energy -13.7 ± 0.6 kcal/mol  ([1,3] hydrogen shift)
* C[C@H](O)N1C[C@H]1/C=C/N, barrier 76.1 ± 0.6 kcal/mol   reaction energy 18.5 ± 0.6 kcal/mol
* C#CCN.C=NC(C)O, barrier 79.2 ± 0.6 kcal/mol   reaction energy 49.3 ± 0.6 kcal/mol
* C.NC/C=C/CN=C=O, barrier 83.4 ± 0.6 kcal/mol   reaction energy 2.2 ± 0.6 kcal/mol  (loss of methane)
* C=C=NC/C=C/CN.O, barrier 84.8 ± 0.6 kcal/mol   reaction energy 33.4 ± 0.6 kcal/mol  (loss of water)
Start: C[C@]12CN[C@H]1C(=S)SC=N2
* C/C1=N/C=[S+]\C([S-])=C/NC1, barrier 32.5 ± 0.7 kcal/mol   reaction energy 31.6 ± 0.8 kcal/mol  (ring opening)
* C[C@]12CN[C@@H]3S[C@@]31SC=N2, barrier 33.3 ± 2.1 kcal/mol   reaction energy -20.3 ± 0.7 kcal/mol
* CC12C[NH+](C=N1)C2C(=S)[S-], barrier 43.0 ± 0.7 kcal/mol   reaction energy 34.5 ± 0.7 kcal/mol  ([1,4] shift of a group)
* C[C@]12CN3[C@H]1[C@]3(S)SC=N2, barrier 45.9 ± 0.7 kcal/mol   reaction energy 19.0 ± 0.7 kcal/mol
* C=C(C)/N=C\SC(=S)C=N, barrier 64.9 ± 2.1 kcal/mol   reaction energy 8.2 ± 0.7 kcal/mol